Loss of ammonia: 6 computed examples (gas phase, no zero-point energy; products apart; closed-shell steps only; from a machine-learned potential, ±0.03 eV)

(reaction energy; eV)
CC#C[C@H](O)[C@@](C)(N)O>>CC#CC(O)C(C)=O.N  0.41
CC[C@H](Cl)[C@H](N)O>>CCC(Cl)C=O.N  0.64
C=NNCN>>C=NN=C.N  0.51
C=COC(CC)CCN>>C=COC(C=C)CC.N  0.67
CCC(C)(CCN)OC>>C=CC(C)(CC)OC.N  0.60
C[C@](N)(CO)C[C@@](C)(N)[SiH3]>>C=C(CO)CC(C)(N)[SiH3].N  0.75